Computed reactions, easiest found (electronic energies, gas phase; relative to separate molecules; ±0.8 kcal/mol)

From C=NCCCCl.N=C1OC1=O
→ [NH2+]=C(C/N=C/CCCl)C(=O)[O-]: activation energy 35.4 kcal/mol, energy change -49.9 kcal/mol
→ N=C1OC1(O)C/N=C/CCCl: activation energy 39.2 kcal/mol, energy change -22.7 kcal/mol  (addition)